Computed reactions and their energies (gas phase, electronic energies; products apart; closed-shell steps only; machine-learned potential, ±0.6 kcal/mol)

reactant: CC[C@H](C(C)C)[C@:1](C)([OH:2])[CH2:3]O
product: CCC(C(C)C)/[C:1](C)=[CH:3]\O.[OH2:2]
bonds: broken C1–O2, C3–H4; formed O2–H4
reaction energy: 9 kcal/mol

reactant: CCC(N)/[C:4](O)=C(\C)[CH2:3][N:2]=[CH2:1]
product: CC[C@H](N)[C@@H:4](O)C(C)=[CH2:3].[CH:1]#[N:2]
bonds: broken C1–H5, N2–C3; formed C4–H5
reaction energy: 7 kcal/mol

reactant: C=NC/C(=C(\O)[CH:2](CC)[NH2:3])[CH3:1]
product: C=NCC(/C(O)=[CH:2]/CC)=[CH2:1].[NH3:3]
bonds: broken C1–H4, C2–N3; formed N3–H4
reaction energy: 17 kcal/mol

reactant: C=NC/C(C)=C(\O)[CH:1]([NH2:2])[CH2:3]C
product: C=NC/C(C)=C(O)/[CH:1]=[CH:3]/C.[NH3:2]
bonds: broken C1–N2, C3–H4; formed N2–H4
reaction energy: 11 kcal/mol

reactant: O/C(Cl)=C1\C=CO[C:2]([CH3:1])([Cl:3])S1
product: O/C(Cl)=C1\C=CO[C:2](=[CH2:1])S1.[ClH:3]
bonds: broken C1–H4, C2–Cl3; formed Cl3–H4
reaction energy: 21 kcal/mol

reactant: CC1(Cl)OC=C/C(=[C:1](\[OH:2])[Cl:3])S1
product: CC1(Cl)OC=CC(=[C:1]=[O:2])S1.[ClH:3]
bonds: broken C1–Cl3, O2–H4; formed Cl3–H4
reaction energy: 14 kcal/mol

reactant: C[C:1]1(Cl)[O:2]C=C/[C:3](=C(\O)Cl)[S:4]1
product: C[C:1](Cl)=[S:4].OC(Cl)=[C:3]=CC=[O:2]
bonds: broken C1–O2, C3–S4
reaction energy: 46 kcal/mol

reactant: O/C(Cl)=C1/S[C:2](Cl)([CH3:1])[O:3]C=[CH:4]1
product: O/C(Cl)=C(/S[C:2](Cl)=[CH2:1])[CH2:4]C=[O:3]
bonds: broken C1–H5, C2–O3; formed C4–H5
reaction energy: 12 kcal/mol

reactant: O/C(Cl)=C1\C=C[O:3][C:2](Cl)([CH3:1])S1
product: O/C(Cl)=C(\C=C/[OH:3])S[C:2](Cl)=[CH2:1]
bonds: broken C1–H4, C2–O3; formed O3–H4
reaction energy: 16 kcal/mol

reactant: CC1C[NH:1][O:2][C:3](C)(C)C1
product: CC1C[NH+:1]([O-:2])[C:3](C)(C)C1
bonds: broken O2–C3; formed N1–C3
reaction energy: 16 kcal/mol

reactant: CC1CN[O:1][C:2](C)([CH3:3])C1
product: CC(CN[OH:1])C[C:2](C)=[CH2:3]
bonds: broken O1–C2, C3–H4; formed O1–H4
reaction energy: 17 kcal/mol

reactant: CC1CC(C)(C)[O:3][NH:2][CH2:1]1
product: CC(CC(C)(C)[OH:3])[CH:1]=[NH:2]
bonds: broken C1–H4, N2–O3, N2–H5; formed N2–H4, O3–H5
reaction energy: -22 kcal/mol

reactant: CC1CN[O:1][C:2](C)(C)[CH2:3]1
product: CC(CN[OH:1])[CH:3]=[C:2](C)C
bonds: broken O1–C2, C3–H4; formed O1–H4
reaction energy: 16 kcal/mol

reactant: CC1(C)C[CH:1](C)[CH2:2][NH:3]O1
product: CC(C)(C[CH2:1]C)O[N:3]=[CH2:2]
bonds: broken C1–C2, N3–H4; formed C1–H4
reaction energy: 9 kcal/mol

reactant: S=[C:4]=C(Cl)[O:3][CH2:2][OH:1]
product: S=[CH:4]C(Cl)=[O:3].[O:1]=[CH2:2]
bonds: broken O1–H5, C2–O3; formed C4–H5
reaction energy: -8 kcal/mol

reactant: S=[C:3]=C(Cl)O[CH2:2][OH:1]
product: [S-]/[C:3](=C(\Cl)[O+]=[CH2:2])[OH:1]
bonds: broken O1–C2; formed O1–C3
reaction energy: 21 kcal/mol

reactant: S=C=C(Cl)[O:3][CH2:2][OH:1]
product: S=C=C(Cl)[OH:3].[O:1]=[CH2:2]
bonds: broken O1–H4, C2–O3; formed O3–H4
reaction energy: 17 kcal/mol

reactant: OCO[C:1](=C=[S:3])[Cl:2]
product: OCO[C:1]#C[S:3][Cl:2]
bonds: broken C1–Cl2; formed Cl2–S3
reaction energy: 14 kcal/mol

reactant: C=C(C)C(N(C)C=[CH2:1])[SH:2]
product: C=C(C)C(/[N+](C)=C\[CH3:1])[S-:2]
bonds: broken S2–H3; formed C1–H3
reaction energy: 17 kcal/mol

reactant: C=C(C)C(N(C)[CH:2]=[CH2:1])[SH:3]
product: C=C(C)C1N(C)[CH2:2][CH2:1][S:3]1
bonds: broken S3–H4; formed C1–S3, C2–H4
reaction energy: -15 kcal/mol

reactant: CC([CH:3](S)N(C)[CH:2]=[CH2:1])=[CH2:4]
product: CC1=[C:3](S)N(C)[CH2:2][CH2:1][CH2:4]1
bonds: broken C3–H5; formed C1–C4, C2–H5
reaction energy: -20 kcal/mol